Calculated start, saddle point and product (electronic energies, gas phase; ±0.6 kcal/mol)

C[C@H]1CN[C@@]1(Cl)SS → CC1CNC1=S=S.Cl (loss of hydrogen chloride)

Start (Å)
C -0.588 1.336 1.328
C 0.193 0.092 0.957
C -0.689 -1.162 0.758
N -0.671 -0.883 -0.694
C 0.497 -0.071 -0.555
Cl 2.040 -1.043 -0.762
S 0.613 1.427 -1.557
S 0.469 0.645 -3.431
H 0.020 2.235 1.226
H -1.468 1.441 0.697
H -0.911 1.266 2.367
H 1.069 -0.039 1.585
H -1.684 -1.126 1.198
H -0.179 -2.085 1.037
H -0.626 -1.647 -1.352
H 1.768 0.355 -3.611

Saddle point (Å), 10.7 kcal/mol above the start
C -0.676 1.308 1.530
C 0.150 0.216 0.877
C -0.591 -1.127 0.619
N -0.669 -0.709 -0.792
C 0.196 0.278 -0.640
Cl 2.294 -1.130 -0.897
S 0.678 1.518 -1.724
S 0.674 0.420 -3.454
H -0.171 2.270 1.460
H -1.653 1.396 1.057
H -0.820 1.079 2.585
H 1.137 0.105 1.311
H -1.564 -1.250 1.089
H 0.054 -1.994 0.739
H -0.829 -1.237 -1.637
H 1.643 -0.399 -2.934

Product (Å), -0.4 kcal/mol from the start
C -0.876 1.428 1.557
C 0.025 0.392 0.924
C -0.584 -1.022 0.674
N -0.428 -0.740 -0.759
C 0.146 0.438 -0.591
Cl 2.675 -1.783 -1.787
S 0.789 1.456 -1.735
S 0.546 0.413 -3.439
H -0.428 2.418 1.491
H -1.841 1.458 1.052
H -1.041 1.198 2.608
H 1.002 0.350 1.403
H -1.620 -1.144 0.981
H 0.028 -1.856 1.010
H -0.503 -1.261 -1.625
H 1.963 -1.000 -2.575

Changing bonds at start, saddle and product (Å; atoms numbered as listed): C5–Cl6 1.84, 2.54, 3.57; S8–H16 1.34, 1.37, 2.18; Cl6–H16 3.18, 2.26, 1.32


S=C1CCCNS1 → NCCC=C1SS1

Start (Å)
S 1.429 1.109 -2.710
C 0.630 0.322 -1.527
C -0.477 0.891 -0.683
C -0.141 0.731 0.806
C -0.140 -0.742 1.244
N -0.130 -1.603 0.054
S 1.134 -1.253 -1.051
H -1.403 0.359 -0.915
H -0.597 1.938 -0.951
H 0.840 1.172 0.978
H -0.854 1.295 1.404
H 0.706 -0.937 1.908
H -1.059 -0.982 1.779
H -0.079 -2.586 0.284

Saddle point (Å), 43.6 kcal/mol above the start
S 1.355 1.082 -2.894
C 0.668 0.497 -1.516
C -0.331 0.961 -0.640
C -0.076 0.812 0.861
C -0.174 -0.683 1.265
N -0.221 -1.388 -0.034
S 1.222 -1.144 -1.019
H -0.852 -0.556 -0.601
H -0.873 1.837 -0.967
H 0.911 1.189 1.128
H -0.810 1.392 1.415
H 0.674 -1.025 1.849
H -1.103 -0.908 1.787
H -0.533 -2.352 -0.014

Product (Å), 14.7 kcal/mol from the start
S 0.791 0.638 -3.419
C 0.700 0.590 -1.686
C -0.001 1.025 -0.650
C 0.324 0.682 0.772
C -0.627 -0.368 1.338
N -0.422 -1.638 0.649
S 2.094 -0.366 -2.076
H -0.608 -1.529 -0.339
H -0.875 1.634 -0.853
H 1.344 0.302 0.837
H 0.261 1.585 1.383
H -0.403 -0.515 2.394
H -1.655 0.010 1.272
H -1.067 -2.336 0.994

Changing bonds at start, saddle and product (Å; atoms numbered as listed): C3–H8 1.09, 1.60, 2.64; N6–S7 1.71, 1.76, 3.92; S1–S7 2.90, 2.91, 2.12; N6–H8 2.53, 1.19, 1.01


CC1(C)CCC(C)(F)C1 → CC1=CCC(C)(C)C1.F (loss of hydrogen fluoride)

Start (Å)
C -0.759 -0.629 1.832
C -0.318 0.473 0.870
C -0.794 1.822 1.386
C 1.203 0.434 0.663
C 1.441 -0.720 -0.318
C 0.149 -0.842 -1.147
C 0.346 -0.716 -2.638
F -0.392 -2.125 -0.927
C -0.811 0.189 -0.554
H -0.361 -0.439 2.831
H -0.420 -1.612 1.508
H -1.847 -0.660 1.902
H -1.881 1.845 1.476
H -0.375 2.029 2.372
H -0.492 2.627 0.714
H 1.750 0.314 1.598
H 1.524 1.378 0.213
H 1.591 -1.662 0.205
H 2.311 -0.558 -0.954
H 0.799 0.247 -2.873
H -0.610 -0.789 -3.154
H 1.002 -1.506 -2.998
H -1.840 -0.166 -0.604
H -0.741 1.107 -1.144

Saddle point (Å), 55.1 kcal/mol above the start
C -0.790 -0.555 1.827
C -0.275 0.527 0.879
C -0.721 1.896 1.376
C 1.264 0.444 0.741
C 1.488 -0.471 -0.449
C 0.324 -0.484 -1.247
C 0.261 -0.868 -2.674
F -0.073 -2.403 -0.579
C -0.768 0.257 -0.558
H -0.391 -0.394 2.830
H -0.515 -1.549 1.482
H -1.879 -0.511 1.889
H -1.810 1.953 1.429
H -0.329 2.085 2.375
H -0.369 2.689 0.716
H 1.729 0.076 1.655
H 1.682 1.434 0.537
H 1.012 -1.604 -0.231
H 2.459 -0.600 -0.909
H 0.441 0.037 -3.259
H -0.714 -1.270 -2.931
H 1.031 -1.596 -2.911
H -1.727 -0.255 -0.620
H -0.855 1.204 -1.110

Product (Å), 8.2 kcal/mol from the start
C -0.887 -0.413 1.724
C -0.272 0.664 0.832
C -0.644 2.041 1.363
C 1.263 0.462 0.761
C 1.470 -0.307 -0.513
C 0.375 -0.313 -1.285
C 0.227 -0.917 -2.641
F 0.547 -3.191 -0.154
C -0.743 0.451 -0.626
H -0.522 -0.318 2.748
H -0.639 -1.416 1.370
H -1.973 -0.321 1.740
H -1.727 2.171 1.380
H -0.274 2.176 2.380
H -0.217 2.828 0.741
H 1.641 -0.058 1.644
H 1.786 1.421 0.708
H 0.699 -2.288 -0.316
H 2.419 -0.745 -0.801
H -0.031 -0.149 -3.372
H -0.581 -1.651 -2.649
H 1.142 -1.409 -2.961
H -1.697 -0.081 -0.675
H -0.886 1.405 -1.145

Changing bonds at start, saddle and product (Å; atoms numbered as listed): C5–H18 1.09, 1.25, 2.13; C6–F8 1.41, 2.07, 3.10; F8–H18 2.33, 1.39, 0.93